Calculated reactions, lowest barriers found (gas phase, electronic energies; relative to separate molecules; products apart, ions in contact; closed-shell steps only)

# C=C(C)N(CC)C1(C)CN1
* C=C.CC(C)=NC1(C)CN1, barrier 64.2 ± 0.7 kcal/mol; reaction energy +16.1 ± 0.7 kcal/mol
* C=C(C)N(CC)/C(C)=N/C, barrier 66.3 ± 0.7 kcal/mol; reaction energy -16.5 ± 0.7 kcal/mol
* C=C(C)[NH+](CC)C1(C)[CH-]N1, barrier 77.7 ± 0.8 kcal/mol; reaction energy +71.2 ± 0.8 kcal/mol
* C=C([CH2-])[NH+](CC)C1(C)CN1, barrier 77.8 ± 0.7 kcal/mol; reaction energy +57.6 ± 0.7 kcal/mol
# CCC(=S)C(O)CC
* C=C.CC/C(S)=C/O, barrier 47.1 ± 0.6 kcal/mol; reaction energy +27.9 ± 0.6 kcal/mol
* CCC=O.CC[C]S, barrier 61.4 ± 0.6 kcal/mol; reaction energy +66.8 ± 0.6 kcal/mol
* C/C=C(\S)C(O)CC, barrier 67.0 ± 0.6 kcal/mol; reaction energy +4.2 ± 0.6 kcal/mol
* C/C=C/C(=S)CC.O, barrier 74.1 ± 0.6 kcal/mol; reaction energy +11.1 ± 0.6 kcal/mol
* CC.CCC(=S)C=O, barrier 93.5 ± 0.6 kcal/mol; reaction energy +17.2 ± 0.6 kcal/mol
* CCC=O.CCC=S, barrier 95.8 ± 0.6 kcal/mol; reaction energy +19.8 ± 0.6 kcal/mol
# C/C([O-])=C/C(=O)CC(F)(F)F
* C/C([O-])=C/C(=O)C=C(F)F.F, barrier 68.6 ± 0.8 kcal/mol; reaction energy +24.1 ± 0.8 kcal/mol
# CCOC/N=C(\C)CO
* C=NC(C)CO.CC=O, barrier 47.8 ± 0.6 kcal/mol; reaction energy +11.6 ± 0.6 kcal/mol
* C=C(C)/N=C/OCC.O, barrier 96.1 ± 0.6 kcal/mol; reaction energy +1.0 ± 0.6 kcal/mol
* C/C=N\COCC.C=O, barrier 105.4 ± 0.7 kcal/mol; reaction energy +26.7 ± 0.6 kcal/mol
# C=NC(OC#N)=C(C)C
* CC(C)=C=NCN=C=O, barrier 24.1 ± 0.6 kcal/mol; reaction energy -19.8 ± 0.6 kcal/mol
* C=C(C)/C(=N\C)OC#N, barrier 32.2 ± 0.7 kcal/mol; reaction energy -7.1 ± 0.6 kcal/mol
* CC1(C)CN=C1OC#N, barrier 36.7 ± 0.6 kcal/mol; reaction energy -3.1 ± 0.6 kcal/mol
* C=NC(=O)C(=C)C.[C-]#[NH+], barrier 59.6 ± 0.7 kcal/mol; reaction energy +6.5 ± 0.6 kcal/mol
* CC(C)=C1N=CC(=N)O1, barrier 70.9 ± 2.1 kcal/mol; reaction energy -36.9 ± 0.6 kcal/mol
# CC/C(=C/S)C(N)=O
* CC/C(C=S)=C(\N)O, barrier 4.8 ± 0.6 kcal/mol; reaction energy +2.7 ± 0.6 kcal/mol
* CC/C(=C/S)C(=N)O, barrier 46.8 ± 0.6 kcal/mol; reaction energy +13.2 ± 0.6 kcal/mol
* CCC(C=S)C(=N)O, barrier 72.4 ± 0.6 kcal/mol; reaction energy +15.1 ± 0.6 kcal/mol
* CC/C=C/S.N=C=O, barrier 74.6 ± 0.6 kcal/mol; reaction energy +19.9 ± 0.6 kcal/mol
# CNCC(C)CCS
* C/C=C/CS.[CH2-][NH2+]C, barrier 81.9 ± 0.6 kcal/mol; reaction energy +84.1 ± 0.6 kcal/mol
* C=S.CNCC(C)C, barrier 85.4 ± 0.6 kcal/mol; reaction energy +26.4 ± 0.6 kcal/mol
* C=NC.CCCCS, barrier 103.9 ± 0.6 kcal/mol; reaction energy +19.1 ± 0.6 kcal/mol
# C=C1[C@@H](C)C(C)=C[C@H]1CS
* C=S.CC1=CC=C(C)C1C, barrier 37.6 ± 0.7 kcal/mol; reaction energy +23.1 ± 0.7 kcal/mol
* C=C1C=C[C@@H](C)[C@@H]1C.C=S, barrier 44.0 ± 0.7 kcal/mol; reaction energy +26.7 ± 0.7 kcal/mol
* C=C1[C@@H]2CS[C@@](C)(C2)[C@@H]1C, barrier 54.8 ± 2.1 kcal/mol; reaction energy -14.3 ± 0.7 kcal/mol
* CC1=C[C@H]2CSC[C@@H]2[C@H]1C, barrier 60.0 ± 2.1 kcal/mol; reaction energy -10.5 ± 0.7 kcal/mol
* CSCC1=CC=C(C)C1C, barrier 75.4 ± 0.7 kcal/mol; reaction energy -2.6 ± 0.7 kcal/mol
* C=C1C=C[C@](C)(SC)[C@@H]1C, barrier 75.7 ± 0.7 kcal/mol; reaction energy -1.7 ± 0.7 kcal/mol
* CC1=CC(CS)=C(C)C1C, barrier 102.2 ± 2.1 kcal/mol; reaction energy -6.3 ± 0.7 kcal/mol
# OC1=N[C@@H]2OC[C@H]12
* OC1=CCOC=N1, barrier 26.7 ± 0.5 kcal/mol; reaction energy -30.6 ± 0.5 kcal/mol
* O[C@@]12N=C[C@@H]1CO2, barrier 51.0 ± 0.5 kcal/mol; reaction energy +4.7 ± 0.5 kcal/mol
# CN(C)C#CS
* C[N+](C)=C=C[S-], barrier 39.7 ± 0.4 kcal/mol; reaction energy +2.9 ± 0.4 kcal/mol
# C=C(COC)[C@@](C)(O)[C@@H](C)O
* COC[C@]1(C)O[C@@]1(C)[C@@H](C)O, barrier 67.3 ± 0.5 kcal/mol; reaction energy +8.6 ± 0.5 kcal/mol
* C=C(COC)/C(C)=C(\C)O.O, barrier 75.1 ± 0.5 kcal/mol; reaction energy +11.6 ± 0.4 kcal/mol
* C=CCOC.CC(=O)C(C)O, barrier 86.3 ± 0.5 kcal/mol; reaction energy +11.8 ± 0.4 kcal/mol
* C.C=C(COC)C(C)(O)C=O, barrier 92.0 ± 0.4 kcal/mol; reaction energy +14.0 ± 0.4 kcal/mol
# C#CC1CP1.C/C(S)=C/O
* C=C([C@@H](O)C(C)=S)[C@@H]1CP1, barrier 18.4 ± 0.7 kcal/mol; reaction energy -37.4 ± 0.7 kcal/mol
* CC(=S)[C@@H](O)/C=C/[C@H]1CP1, barrier 24.3 ± 0.7 kcal/mol; reaction energy -37.6 ± 0.7 kcal/mol
* C=C(S)[C@@H](O)C(=C)[C@@H]1CP1, barrier 34.8 ± 0.7 kcal/mol; reaction energy -31.5 ± 0.7 kcal/mol
* C=C(S)[C@@H](O)C(=C)[C@H]1CP1, barrier 34.9 ± 0.7 kcal/mol; reaction energy -30.2 ± 0.7 kcal/mol
* C[C@@]1(S)PCC=C=C[C@@H]1O, barrier 36.1 ± 0.7 kcal/mol; reaction energy -26.4 ± 0.7 kcal/mol
* C=C(S/C(C)=C\O)C1CP1, barrier 40.0 ± 2.2 kcal/mol; reaction energy -38.3 ± 0.7 kcal/mol